Computed reactions and their energies (gas phase, no zero-point energy; reactants and products apart; closed-shell steps only; from a machine-learned potential)

N[C:3](N)=C(O)[OH:4].O=c1occ[cH:2][cH:1]1 → N[C:3](N)(C(O)=[O:4])[CH:1]1C(=O)OC=C[CH2:2]1 (addition): broken O4–H5; formed C1–C3, C2–H5; reaction energy -36.5 ± 0.9 kcal/mol

N[C:3](N)=C(O)[OH:4].c1cc(=[O:1])o[cH:2]c1 → N[C:3](N)(C(O)=[O:4])[CH:2]1C=CC=C([OH:1])O1 (addition): broken O4–H5; formed O1–H5, C2–C3; reaction energy -21.2 ± 0.9 kcal/mol

N[C:3](N)=C(O)[OH:4].O=c1cc[cH:1][cH:2]o1 → N[C:3](N)(C(O)=[O:4])[CH:1]1C=CC(=O)O[CH2:2]1 (addition): broken O4–H5; formed C1–C3, C2–H5; reaction energy -35.0 ± 0.9 kcal/mol

N[C:3](N)=C(O)[OH:4].c1c[cH:2]cc(=[O:1])o1 → N[C:3](N)(C(O)=[O:4])[CH:2]1C=COC([OH:1])=C1 (addition): broken O4–H5; formed O1–H5, C2–C3; reaction energy -19.1 ± 0.9 kcal/mol

NC(=C(O)O)[NH2:3].O=c1cc[cH:1][cH:2]o1 → NC(=C(O)O)[NH:3][CH:2]1OC(=O)C=C[CH2:1]1 (addition): broken N3–H4; formed C1–H4, C2–N3; reaction energy -15.8 ± 0.9 kcal/mol

C/[C:1](C=O)=[CH:2]/Cl.PCC1N[NH:3]1 → C[C@@:1](C=O)([CH2:2]Cl)[N:3]1N[C@@H]1CP (addition): broken N3–H4; formed C1–N3, C2–H4; reaction energy -18.4 ± 0.8 kcal/mol

C(C1NN1)[PH2:3].C/[C:1](C=O)=[CH:2]/Cl → C[C:1](C=O)([CH2:2]Cl)[PH:3]CC1NN1 (addition): broken P3–H4; formed C1–P3, C2–H4; reaction energy -24.3 ± 0.8 kcal/mol

BrC1=N[O:1][CH2:2]N1 → Br/C(=N/[O-:1])[NH+]=[CH2:2] (ring opening): broken O1–C2; reaction energy 31.8 ± 0.5 kcal/mol

BrC1=[N:1]O[CH2:2][NH:3]1 → BrC([N:1]1O[CH2:2]1)=[NH:3] ([1,3] shift of a group): broken C2–N3; formed N1–C2; reaction energy 21.4 ± 0.4 kcal/mol

BrC1=N[O:1]C[NH:2]1 → BrC1=N[OH+:1]C[N-:2]1 (hydrogen shift): broken N2–H3; formed O1–H3; reaction energy 37.4 ± 0.4 kcal/mol

Br[C:1]1=N[O:2][CH2:3]N1 → Br[C:1]1(N=[O:2])N[CH2:3]1 ([1,3] shift of a group): broken O2–C3; formed C1–C3; reaction energy 33.1 ± 0.4 kcal/mol

BrC1=[N:1]O[CH2:2]N1 → BrC1=[NH+][CH-:2]O[NH:1]1 (hydrogen shift): broken C2–H3; formed N1–H3; reaction energy 51.0 ± 0.5 kcal/mol

BrC1=NO[CH2:1][NH:2]1 → Brc1no[cH:1][n:2]1.[H:3][H:4] (loss of hydrogen): broken C1–H3, N2–H4; formed H3–H4; reaction energy 5.9 ± 0.4 kcal/mol

CO/[CH:1]=[CH:2]\OO.CSC[CH2:3]C=[O:4] → CO[CH2:1][CH:2](OO)[O:4]/C=[CH:3]/CSC (addition): broken C3–H5; formed C1–H5, C2–O4; reaction energy -12.8 ± 0.8 kcal/mol

CO/C=C\O[OH:1].CSC[CH2:2][CH:3]=O → CO/C=C\O[O:1][CH:3]=O.CSC[CH3:2] (exchange): broken O1–H4, C2–C3; formed O1–C3, H4–C2; reaction energy -11.1 ± 0.8 kcal/mol

CCC(Cl)=[C:2]=O.CC[C@H]1[C@H](N)[NH:1]1 → CC/C(Cl)=[C:2](/[O-])[NH+:1]1C(N)C1CC (addition): formed N1–C2; reaction energy -10.5 ± 0.9 kcal/mol

CC[C:2](Cl)=[C:3]=O.N[C@@H]1N[C@H]1C[CH3:1] → CC[C@H:2](Cl)[C:3](=O)[CH2:1]C[C@@H]1N[C@H]1N (addition): broken C1–H4; formed C1–C3, H4–C2; reaction energy -34.7 ± 0.8 kcal/mol

C/C=C(\C)C[Si@H:1]1[CH2:2][C@@:3]1(C)N → C/C=C(\C)C[Si:1](=[CH2:2])[CH:3](C)N (rearrangement): broken Si1–H4, C2–C3; formed C3–H4; reaction energy 6.7 ± 0.7 kcal/mol

C/C=C(\C)C[Si@H]1C[C@@:1]1([CH3:2])[NH2:3] → C/C=C(\C)C[SiH]1C[C:1]1=[CH2:2].[NH3:3] (loss of ammonia): broken C1–N3, C2–H4; formed N3–H4; reaction energy 22.6 ± 0.7 kcal/mol

CC[CH:1](C#[N:2])[S:3][CH3:4] → CC[CH:1]=C=[NH:2].[S:3]=[CH2:4] (fragmentation): broken C1–S3, C4–H5; formed N2–H5; reaction energy 52.1 ± 0.5 kcal/mol

CS[CH:3](C#[N:4])[CH2:2][CH3:1] → CS[CH:3]=C=[NH:4].[CH2:1]=[CH2:2] (loss of ethylene): broken C1–H5, C2–C3; formed N4–H5; reaction energy 52.5 ± 0.5 kcal/mol

COC(=C=O)C(C#C[NH2:2])=[O:1] → COC(=C=O)C(=C=C=[NH:2])[OH:1] ([1,5] hydrogen shift): broken N2–H3; formed O1–H3; reaction energy 10.8 ± 0.7 kcal/mol

CO[C:1](=C=[O:2])[C:3](=O)C#[C:4]N → CO[C:1]#C[O:2][C:4](N)=C=[C:3]=O ([3,3] sigmatropic shift): broken C1–C3; formed O2–C4; reaction energy 28.4 ± 0.7 kcal/mol

CO[C:1](C(=O)[C:3]#C[NH2:4])=[C:2]=O → CO[CH:1]1C(=O)[C:3](=C=[NH:4])[C:2]1=O (rearrangement): broken N4–H5; formed C1–H5, C2–C3; reaction energy -18.7 ± 0.7 kcal/mol

NC#CC([C:3](=C=O)[O:2][CH3:1])=[O:4] → NC#CC(=[C:3]=C=O)[OH:4].[CH2:1]=[O:2] (loss of formaldehyde): broken C1–H5, O2–C3; formed O4–H5; reaction energy 18.9 ± 0.7 kcal/mol